Calculated reactions (gas phase, no zero-point energy; relative to separate molecules; closed-shell steps only; from a machine-learned potential)

**CC1=CN1[SiH3].CO/C=C/BO**
* CO[C@@H]1[C@@H](BO)[C@]2(C)[C@@H]([SiH3])N12, barrier 18.0 ± 0.8 kcal/mol
* C=C1[C@@H]([C@H](CBO)OC)N1[SiH3], barrier 23.8 ± 0.8 kcal/mol

**C=C(CC)C(C)(Cl)C=N**
* C=C(C=N)C(=C)CC.Cl, barrier 48.4 ± 0.7 kcal/mol
* C/C=C1\C[C@@H](N)[C@]1(C)Cl, barrier 52.7 ± 0.6 kcal/mol
* C=C(CC)C(C)=C=N.Cl, barrier 58.0 ± 0.7 kcal/mol
* C/C=C1\CNCC1(C)Cl, barrier 70.8 ± 2.1 kcal/mol

**C=CO/N=C/C.CC1CCPC1**
* C/C=N/O[C@@H](C)[C@H]1CPC[C@H]1C, barrier 90.4 ± 0.9 kcal/mol

**CC#COP.FC1=C(Cl)S1**
* CC(=C=[O+]P)/C(Cl)=C(/F)[S-], barrier 7.1 ± 0.7 kcal/mol
* C=C=C(OP)[C@@]1(Cl)S[C@@H]1F, barrier 16.6 ± 0.7 kcal/mol

**CO/C(F)=N\O.[SiH3]C1C=CN1**
* CO[C@@](F)(NO)N1C=C[C@@H]1[SiH3], barrier 36.1 ± 0.8 kcal/mol

**CCC(C)(O)C1=C(C)S1**
* CCC(C)(O)C(C)=C=S, barrier 31.0 ± 2.1 kcal/mol
* CC[C@@]1(C)O[C@@H](C)C1=S, barrier 44.1 ± 0.7 kcal/mol
* C/C(O)=C1/SC1C.C=C, barrier 46.2 ± 0.6 kcal/mol
* C=C=C(S)C(C)(O)CC, barrier 47.3 ± 0.7 kcal/mol
* CC[C@@]1(C)O[C@@]12S[C@H]2C, barrier 60.8 ± 0.6 kcal/mol
* CC1=CS1.CCC(C)=O, barrier 67.0 ± 0.6 kcal/mol
* CCC(O)=C=C(C)SC, barrier 68.6 ± 2.1 kcal/mol
* CC/C(O)=C1/[C-](C)[S+]1C, barrier 70.3 ± 2.1 kcal/mol